Partners for CC(=O)C=C=O: lowest calculated barriers found (electronic energies, gas phase; relative to separate molecules)

| partner | products | barrier (kcal/mol) | reaction energy (kcal/mol) |
|---|---|---|---|
| 2-methoxybutadiene | C=CC1(OC)C/C(=C\C(C)=O)O1 | 24.8 ± 0.5 | -9.8 ± 0.5 |
| phosphine | CC(=O)/C=C(\O)P | 37.8 ± 0.5 | -22.3 ± 0.5 |
| methylborane | CBC(C=O)C(C)=O | 1.4 ± 0.6 | -28.6 ± 0.6 |
| pyrrole | CC(=O)/C=C1\O[C@H]2C=C[C@@H]1N2 | 18.8 ± 0.8 | 11.5 ± 0.8 |
| methyl vinyl ether | CO/C=C\C(=O)/C=C(/C)O | 19.3 ± 0.5 | -25.5 ± 0.4 |
| formic acid | C/C(O)=C/C(=O)C(=O)O | 36.4 ± 0.4 | -24.2 ± 0.4 |